Computed reactions and their energies (gas phase, electronic energies; products apart; ±0.6 kcal/mol)

Start: C=C(PF)C(C)CCC
- CCCC(C)/C(C)=P\F: ΔE -8.5 kcal/mol
- CCC[C@@H](C)[C@@H]1CP1F: ΔE -6.5 kcal/mol
- C/C=C(\C)PF.C=CC: ΔE +22.2 kcal/mol
- CCC/C(C)=C/CPF: ΔE -3.2 kcal/mol
- CCC[C@@H]1C[C@@]1(C)PF: ΔE +3.2 kcal/mol